Lowest calculated barriers found (electronic energies, gas phase; products in contact; from a machine-learned potential)

reaction, barrier, reaction energy (kJ/mol)
CC([O-])c1ccc(F)cc1 -> CC(O)c1[c-]cc(F)cc1 | 68 ± 3 | 54 ± 3
CC([O-])c1ccc(F)cc1 -> [CH2-]C(O)c1ccc(F)cc1 | 166 ± 3 | 107 ± 3
CC([O-])c1ccc(F)cc1 -> C[C-](O)c1ccc(F)cc1 | 210 ± 3 | 75 ± 3
CC([O-])C1CC1 -> C[C@H](O)[C@H]1[CH-]C1 | 91 ± 1 | 89 ± 1
CC([O-])C1CC1 -> C[C@H](O)[C@@H]1[CH-]C1 | 91 ± 1 | 88 ± 1
CC([O-])C1CC1 -> [CH2-]C(O)C1CC1 | 165 ± 1 | 108 ± 1
CC([O-])C1CC1 -> [CH2-]C[C@H]1O[C@@H]1C | 173 ± 1 | 157 ± 8
CC([O-])C1CC1 -> CC(O)[C-]1CC1 | 174 ± 1 | 101 ± 1
CC([O-])C1CC1 -> C[C-](O)C1CC1 | 241 ± 1 | 138 ± 8
CC([O-])C1CC1 -> CC1[CH-]CCO1 | 249 ± 8 | 66 ± 1
CC(C)C(C)[O-] -> [CH2-][C@H](C)[C@H](C)O | 103 ± 1 | 101 ± 1
CC(C)C(C)[O-] -> [CH2-]C(O)C(C)C | 159 ± 1 | 101 ± 1
CC(C)C(C)[O-] -> C[C-](C)C(C)O | 171 ± 1 | 107 ± 1
CC(C)C(C)[O-] -> C[C-](O)C(C)C | 245 ± 1 | 155 ± 8
CC(C)C(C)[O-] -> C[C@H]1O[C@@H]1C.[CH3-] | 292 ± 1 | 256 ± 1
CC([O-])c1ccc(C(F)(F)F)cc1 -> CC(O)c1[c-]cc(C(F)(F)F)cc1 | 68 ± 4 | 54 ± 4
CC([O-])c1ccc(C(F)(F)F)cc1 -> [CH2-]C(O)c1ccc(C(F)(F)F)cc1 | 167 ± 4 | 105 ± 4
CC([O-])c1ccc(C(F)(F)F)cc1 -> C[C-](O)c1ccc(C(F)(F)F)cc1 | 193 ± 4 | 24 ± 4
CC([O-])c1ccc(C#N)cc1 -> CC(O)c1[c-]cc(C#N)cc1 | 65 ± 3 | 50 ± 3
CC([O-])c1ccc(C#N)cc1 -> [CH2-]C(O)c1ccc(C#N)cc1 | 166 ± 3 | 103 ± 4
CC([O-])c1ccc(C#N)cc1 -> C[C-](O)c1ccc(C#N)cc1 | 185 ± 3 | 6 ± 3
CC([O-])c1ccc(C#N)cc1 -> CC=C1C=CC2(C=C1)N=C2[O-] | 543 ± 9 | 85 ± 3
C[C@H]([O-])[C@@H]1CO1 -> C[C@@H]1O[C@@H]1C[O-] | 50 ± 1 | 4 ± 1
C[C@H]([O-])[C@@H]1CO1 -> C[C@H](O)[C@@H]1[CH-]O1 | 86 ± 1 | 76 ± 1
C[C@H]([O-])[C@@H]1CO1 -> C[C@@H]1OC[C@@H]1[O-] | 130 ± 1 | -29 ± 1
C[C@H]([O-])[C@@H]1CO1 -> C=C[O-].CC=O | 149 ± 8 | -119 ± 1
C[C@H]([O-])[C@@H]1CO1 -> CC(O)[C-]1CO1 | 159 ± 1 | 88 ± 1
C[C@H]([O-])[C@@H]1CO1 -> [CH2-][C@H](O)[C@@H]1CO1 | 164 ± 1 | 100 ± 1
C[C@H]([O-])[C@@H]1CO1 -> CC(O)/C=C/[O-] | 171 ± 1 | -158 ± 1